Isomers by computed energy, kcal/mol (gas phase, no zero-point energy; best shapes found; ±0.8 kcal/mol)

isomer,energy
C[Si](C)(C)O[C@H]1[C@@H]2CCC[C@@H]21,0.0
CC/C=C/C=C/O[Si](C)(C)C,2.6
C=C(/C=C/O[Si](C)(C)C)CC,2.7
C[Si](C)(C)O/C=C/C1CCC1,11.9